Isomers by computed energy, kcal/mol (electronic energies, gas phase; best shapes found; machine-learned potential, ±0.5 kcal/mol)

isomer,energy
O=CC(=S)CCl,0.0
O=CC1(Cl)CS1,0.2
C=C(C=O)SCl,0.6
OC1S/C1=C\Cl,13.7
OC1S/C1=C/Cl,14.5
ClC[C@@]12O[C@@H]1S2,50.4

---

isomer,energy
C=NC#CO/N=C(\Cl)NC,0.0
C=NC#CON/C(Cl)=N/C,6.8
CN/C(Cl)=N/OC12[C]N1C2,28.4

---

isomer,energy
C=C1CC(C(=O)CCC(C)=O)O1,0.0
C#CCC(O)C(=O)CCC(C)=O,5.2
C#CC[C@@H](O)C1=CC[C@](C)(O)O1,15.2
C#CCC(O)C(=O)C/C=C(/C)O,18.5
C#CC[C@@H]1O[C@@]1(O)CCC(C)=O,23.3

---

isomer,energy
C=C(C)[Si](C)(C)N,0.0
CC1(C)N[Si]1(C)C,27.0
C=C(C)[Si]([CH2-])(C)[NH3+],56.0